Hydrogen shift, calculated (electronic energies, gas phase; closed-shell steps only; from a machine-learned potential, ±3 kJ/mol)

barrier, reaction energy in kJ/mol
- C=C1OCOCB1C → C=C1OC=[O+]C[BH-]1C: 171, +103
- CC1=N[NH2+]C([O-])=C1 → CC1=NNC(=O)C1: 173, -101
- C/C(N)=C1/CCN2C=C12 → C/C(N)=C1/CC=[N+]2C[C-]12: 180, +23
- FCC1=NNC=NC1 → FCC1=CN=C[NH2+][N-]1: 201, +159
- N=CC1(N)[SiH2]CN1[SiH3] → N=CC1(N)[SiH-]C[NH+]1[SiH3]: 229, +138
- CC1=NNSC1C=C=O → CC1=N[NH2+]S/C1=C\[C][O-]: 234, +153
- O=CC1=CNCCN1 → [O-]/C=C1\C=NCC[NH2+]1: 248, +146
- CCN1CNC(=S)OC1 → CC[NH+]1CN=C([S-])OC1: 262, +160
- C[C@H]1N=C([C@H](C)O)ON1 → C[C@@H]1[N-]OC([C@H](C)O)=[NH+]1: 291, +166
- CN1CCCC(CO)C1 → C[NH+]1C[CH-]CC(CO)C1: 309, +288